[R]CC(O)(O)C(C)C (loss of water): computed barriers against R (electronic energies, gas phase; products apart; lowest routes found; from a machine-learned potential, ±0.5 kcal/mol)

R = allyl: C=CCCC(O)(O)C(C)C → C=CCCC(=O)C(C)C.O

barrier relative to R = H, reaction energy (kcal/mol)
R = amino, -1.9, 11.0
R = formyl, -0.9, 10.1
R = allyl, -0.3, 7.3
R = H, 0.0, 8.0
R = methylthio, 1.9, 9.3
R = mercapto, 2.3, 10.4
(R = H: 44.9 kcal/mol)